Easiest reactions found, calculated (electronic energies, gas phase; reactants and products apart; ±2 kJ/mol)

reaction, reaction energy, barrier (kJ/mol)
N=CCCCl.O=CO>>NC(CCCl)OC=O,-66,29
N=CCCCl.O=CO>>OC(O)N/C=C\CCl,0,184
N=CCCCl.O=CO>>O.O=C/N=C\CCCl,34,187
N=CCCCl.O=CO>>N=CCCCl.O.[C-]#[O+],38,213
N=CCCCl.O=CO>>O=CONCCCCl,110,291
C=CCC=N.O=CO>>C=CCC(N)OC=O,-67,34
C=CCC=N.O=CO>>CC(CC=N)OC=O,-78,139
C=CCC=N.O=CO>>N=CCCCOC=O,-64,160
C=CCC=N.O=CO>>C=CC/C=N\C(O)O,5,163
N=CCCl.O=CO>>OC(O)N/C=C/Cl,4,143
N=CCCl.O=CO>>N=CCCl.O.[C-]#[O+],38,223
N=CCCl.O=CO>>O=CONCCCl,95,280